Calculated reaction energies (gas phase, electronic energies; reactants and products apart; closed-shell steps only; ±3 kJ/mol)

Start: C/C(CCl)=C(\C)C(=O)N1CC1
1. C/C(CCl)=C(\C)CCN=C=O; ΔE = -104 kJ/mol
2. C[C@@H]1[C@H](Cl)[C@@]1(C)C(=O)N1CC1; ΔE = +25 kJ/mol
3. C1=NC1.CC(=C=O)C(C)CCl; ΔE = +191 kJ/mol

* * *

Start: CSC(=O)CS(C)=O.F
1. CSC(O)(F)CS(C)=O; ΔE = -4 kJ/mol
2. CS.CS(=O)CC(=O)F; ΔE = +29 kJ/mol
3. CSC(O)(CF)S(C)=O; ΔE = +34 kJ/mol

* * *

Start: CNC.CSC(=O)CS(C)=O
1. CSC(O)(CS(C)=O)N(C)C; ΔE = -23 kJ/mol